Calculated reaction energies (gas phase, no zero-point energy; relative to separate molecules; from a machine-learned potential, ±0.018 eV)

Reactant: C=CO.COC(=O)C=C=O
Product: COC(=O)/C=C(\O)CC=O
Reaction energy: -1.43 eV

Reactant: C=CO.COC(=O)C=C=O
Product: COC(O)(C=C=O)CC=O
Reaction energy: -0.08 eV

Reactant: C=CO.COC(=O)C=C=O
Product: CO/C(=C/C=O)O/C=C/O
Reaction energy: 0.68 eV

Reactant: C=CO.COC(=O)C=C=O
Product: CO/C(O)=C\C(=O)/C=C/O
Reaction energy: -0.14 eV

---

Reactant: C=CO.CC(=O)NC=C=O
Product: CC(=O)N/C=C(\O)CC=O
Reaction energy: -1.57 eV